Computed reactions, easiest found (electronic energies, gas phase; relative to separate molecules; products apart, ions in contact; closed-shell steps only; from a machine-learned potential)

O=CC(Cl)CC1CC1

| product | reaction energy (kJ/mol) | barrier (kJ/mol) | kind |
|---|---|---|---|
| Cl.O=C/C=C/C1CC1 | +54 ± 2 | 248 ± 2 | loss of hydrogen chloride |
| Cl.O=C/C=C\C1CC1 | +59 ± 2 | 252 ± 2 | loss of hydrogen chloride |
| C=C1CC1.O/C=C/Cl | +193 ± 2 | 294 ± 2 |  |
| C=C(C)CC(Cl)C=O | -34 ± 2 | 296 ± 9 |  |
| O/C=C(/Cl)CC1CC1 | +33 ± 2 | 301 ± 2 | [1,3] hydrogen shift |
| O=CC(CCl)C1CC1 | -1 ± 2 | 306 ± 2 |  |
| C=O.Cl/C=C/C1CC1 | +130 ± 2 | 335 ± 2 | loss of formaldehyde |
| CC1CC1.O=C=CCl | +132 ± 2 | 340 ± 2 |  |
| O[C@@H]1[C@H]2C[C@H]2C[C@H]1Cl | -26 ± 2 | 348 ± 2 |  |

* * *

CCC(C)C1(OC)CC1

| product | reaction energy (kJ/mol) | barrier (kJ/mol) | kind |
|---|---|---|---|
| C=C[C@@H](OC)[C@@H](C)CC | -27 ± 2 | 292 ± 2 |  |
| C/C=C(/OC)C(C)CC | -48 ± 2 | 293 ± 2 |  |
| CC/C(C)=C(/CC)OC | -40 ± 2 | 304 ± 9 |  |
| CCC(C)=C1CC1.CO | +100 ± 2 | 325 ± 2 | loss of methanol |

* * *

CN1CN(O)C=C=CO1

| product | reaction energy (kJ/mol) | barrier (kJ/mol) | kind |
|---|---|---|---|
| CN1CN(O)C=C1C=O | -344 ± 3 | 82 ± 9 | [1,3] shift of a group |

* * *

Nc1ccc(CCCl)cc1.c1ccoc1

| product | reaction energy (kJ/mol) | barrier (kJ/mol) | kind |
|---|---|---|---|
| NC1=CC=C(CCCl)[C@@H]2[C@H]1[C@H]1C=C[C@@H]2O1 | +84 ± 4 | 169 ± 4 | [4+2] cycloaddition |
| NC1=CCC(CCCl)=CC1c1ccoc1 | +35 ± 4 | 268 ± 5 | addition |

* * *

N#CC1=CN(N)CN1

| product | reaction energy (kJ/mol) | barrier (kJ/mol) | kind |
|---|---|---|---|
| C=NC(C#N)/C=N/N | +23 ± 2 | 306 ± 2 |  |

* * *

CC(=O)CC(C)Cl.O=CO

| product | reaction energy (kJ/mol) | barrier (kJ/mol) | kind |
|---|---|---|---|
| C[C@@H](Cl)C[C@](C)(O)OC=O | -35 ± 3 | 53 ± 3 | addition |
| C=C(CC(C)Cl)OC(O)O | +54 ± 3 | 174 ± 3 | addition |
| C/C(=C/C(C)Cl)OC(O)O | +52 ± 3 | 183 ± 3 | addition |
| CC(=O)C[C@@H](C)O[C@@H](O)Cl | +28 ± 3 | 260 ± 3 |  |
| CC(=O)OC=O.CC(C)Cl | +10 ± 3 | 284 ± 3 |  |
| C[C@@]1(O)C[C@H](Cl)C[C@@H](O)O1 | -24 ± 3 | 284 ± 3 |  |

* * *

CC(C)(C#N)OC=S

| product | reaction energy (kJ/mol) | barrier (kJ/mol) | kind |
|---|---|---|---|
| C=C(C)C#N.O=CS | +38 ± 2 | 172 ± 2 |  |
| CC(C)=C=NSC=O | +86 ± 2 | 181 ± 2 | [3,3] sigmatropic shift |
| CC(C)(C#N)SC=O | -47 ± 2 | 190 ± 2 | [1,3] shift of a group |
| CC(C)=C=N.O=C=S | -1 ± 2 | 211 ± 2 |  |
| C=C(C)C#N.OC=S | +42 ± 2 | 258 ± 2 |  |
| CC(=O)C#N.CC=S | +69 ± 2 | 363 ± 2 |  |

* * *

C=C/C=C\OC.CCCl

| product | reaction energy (kJ/mol) | barrier (kJ/mol) | kind |
|---|---|---|---|
| C=C[C@@H](COC)[C@@H](C)Cl | -81 ± 3 | 239 ± 9 | addition |
| COC/C=C\CCCCl | -68 ± 3 | 268 ± 9 | addition |

* * *

CNC(C)(S)CCO

| product | reaction energy (kJ/mol) | barrier (kJ/mol) | kind |
|---|---|---|---|
| C[NH2+]C(C)([S-])CCO | +57 ± 2 | 126 ± 2 | [1,3] hydrogen shift |
| C=CC(C)(S)NC.O | +65 ± 2 | 321 ± 2 | loss of water |

* * *

C=CCC(Cl)CN(C)C

| product | reaction energy (kJ/mol) | barrier (kJ/mol) | kind |
|---|---|---|---|
| C=CC/C=C/N(C)C.Cl | +64 ± 3 | 241 ± 3 | loss of hydrogen chloride |
| C=C/C=C\CN(C)C.Cl | +69 ± 3 | 242 ± 3 | loss of hydrogen chloride |
| CC1CC=C[N+]1(C)C.[Cl-] | +37 ± 3 | 248 ± 3 | loss of chloride |
| CN1CCCCC(Cl)C1 | -74 ± 3 | 388 ± 3 |  |
| C[C@@H]1C[C@H](Cl)[C@H]1N(C)C | -8 ± 3 | 416 ± 3 |  |

* * *

CO[C@@]1(O)OC[C@]2(N)CN=C21

| product | reaction energy (kJ/mol) | barrier (kJ/mol) | kind |
|---|---|---|---|
| C=NC1=C(N)COC1(O)OC | -127 ± 3 | 126 ± 3 | ring opening |
| COC(=O)C1=NCC1(N)CO | -114 ± 3 | 130 ± 3 |  |
| CO.NC12CN=C1C(=O)OC2 | +31 ± 3 | 178 ± 3 | loss of methanol |
| CO/C(O)=C1/NCC1(N)C=O | -13 ± 3 | 256 ± 3 |  |
| CO/C(O)=C1/N=CC1(N)CO | +19 ± 3 | 262 ± 3 |  |

* * *

CCCCl.O

| product | reaction energy (kJ/mol) | barrier (kJ/mol) | kind |
|---|---|---|---|
| CCCO.Cl | +32 ± 1 | 236 ± 2 |  |
| OCCCCl.[H][H] | +104 ± 1 | 487 ± 1 |  |